Easiest reactions found, calculated (electronic energies, gas phase; products apart; closed-shell steps only; ±0.03 eV)

Reactant: C[C@H]1S[C@]2(C)OC[C@H]1O2
Product: C=C1OC[C@H]([C@@H](C)S)O1
Barrier: 2.08 eV
Reaction energy: 0.68 eV

Reactant: C[C@H]1S[C@]2(C)OC[C@H]1O2
Product: C=C1O[C@H](CO)[C@@H](C)S1
Barrier: 2.82 eV
Reaction energy: 0.46 eV

Reactant: C[C@H]1S[C@]2(C)OC[C@H]1O2
Product: C=C1OC[C@@H](O)[C@@H](C)S1
Barrier: 3.01 eV
Reaction energy: 0.57 eV

Reactant: C[C@H]1S[C@]2(C)OC[C@H]1O2
Product: C=C[C@H]1CO[C@@](C)(S)O1
Barrier: 3.05 eV
Reaction energy: 0.76 eV

Reactant: C[C@H]1S[C@]2(C)OC[C@H]1O2
Product: CC(=O)SC(C)CC=O
Barrier: 3.28 eV
Reaction energy: -0.22 eV

Reactant: C[C@H]1S[C@]2(C)OC[C@H]1O2
Product: C[C@H]1SC[C@@H]2OC[C@H]1O2
Barrier: 4.05 eV
Reaction energy: 0.11 eV

---

Reactant: CC[C@]1(N)C(C)=CCC[C@H]1C
Product: CC.CC1=C(N)C(C)CC=C1
Barrier: 2.97 eV
Reaction energy: 0.66 eV

Reactant: CC[C@]1(N)C(C)=CCC[C@H]1C
Product: CC[C@]12N[C@@]1(C)CCC[C@H]2C
Barrier: 3.50 eV
Reaction energy: 0.41 eV

Reactant: CC[C@]1(N)C(C)=CCC[C@H]1C
Product: C[C@H]1[C@H]2CC[C@@H](C)[C@]1(N)CC2
Barrier: 4.65 eV
Reaction energy: -0.37 eV